Easiest reactions found, calculated (electronic energies, gas phase; relative to the pair in contact; products in contact; machine-learned potential, ±0.5 kcal/mol)

reaction, barrier, reaction energy (kcal/mol)
CO/C=C/C#N.[Cl-]>>CCl.N#C/C=C/[O-]  18.4  3.7